Calculated reactions, lowest barriers found (gas phase, no zero-point energy; products apart; closed-shell steps only; from a machine-learned potential)

From C[C@@]1(O)[C@@H]2C=N[C@@H]21

| product | barrier (kcal/mol) | reaction energy (kcal/mol) |
|---|---|---|
| CC(=O)C1C=NC1 | 35.3 ± 0.5 | -28.8 ± 0.5 |

* * *

From C=C/N=C(\N)CC(=O)C(C)=N

| product | barrier (kcal/mol) | reaction energy (kcal/mol) |
|---|---|---|
| C/C=N\C(=N)CC(=O)C(C)=N | 34.2 ± 0.8 | 4.2 ± 0.8 |

* * *

From CC(C)/C(CN)=C(/N)O

| product | barrier (kcal/mol) | reaction energy (kcal/mol) |
|---|---|---|
| C=C(C(=N)O)C(C)C.N | 30.6 ± 0.6 | -0.1 ± 0.6 |
| CC(C)/C(CN)=C(/[NH3+])[O-] | 35.2 ± 0.6 | 15.0 ± 0.6 |
| CC(C)C(CN)C(N)=O | 41.7 ± 0.7 | -25.4 ± 0.6 |
| C.C/C=C(\CN)C(N)=O | 53.7 ± 0.7 | -5.4 ± 0.6 |
| C.C/C=C(/CN)C(N)=O | 55.0 ± 0.7 | -7.9 ± 0.6 |
| CC(C)C(CN)C(=N)O | 63.6 ± 0.6 | -9.5 ± 0.6 |
| CC(C)C(=C=N)CN.O | 64.1 ± 0.7 | 22.4 ± 0.6 |
| C=C(C(C)C)C(N)(N)O | 66.2 ± 0.7 | -3.4 ± 0.6 |

* * *

From COCCC1(N)CCCO1

| product | barrier (kcal/mol) | reaction energy (kcal/mol) |
|---|---|---|
| COCC/C(N)=C\CCO | 67.0 ± 0.7 | 11.8 ± 0.7 |
| COCCC1=CCCO1.N | 71.9 ± 0.7 | 17.7 ± 0.7 |
| CCOC.N=C1CCCO1 | 92.0 ± 0.7 | 10.3 ± 0.7 |
| CCCO/C(N)=C/COC | 97.3 ± 0.7 | 12.7 ± 0.7 |
| CCCOC(=N)CCOC | 98.6 ± 0.7 | 3.2 ± 0.7 |

* * *

From C[Si](O)(O)BCC=O

| product | barrier (kcal/mol) | reaction energy (kcal/mol) |
|---|---|---|
| C[Si](O)(O)B/C=C\O | 48.0 ± 0.6 | 2.0 ± 0.6 |
| C[Si@@]1(O)BC[C@H](O)O1 | 48.2 ± 0.6 | 2.2 ± 0.6 |

* * *

From NCC1=C[C@@H]1[C@@H]1C=NOC1

| product | barrier (kcal/mol) | reaction energy (kcal/mol) |
|---|---|---|
| NCC1=CC1.c1cnoc1 | 46.5 ± 0.7 | 5.1 ± 0.7 |
| N=C[C@H](C=O)[C@H]1C=C1CN | 57.7 ± 2.1 | -23.1 ± 0.7 |
| NCC1=C[C@@H]1[C@@H]1[C]NOC1 | 73.1 ± 0.7 | 35.3 ± 0.7 |
| C/C(=C\N=O)C1C=C1CN | 76.6 ± 0.7 | 17.0 ± 0.7 |
| C=C(CN=O)C1C=C1CN | 82.1 ± 0.7 | 26.3 ± 0.7 |
| NCC1=C[C@@H]1[C@@H]1[C@@H]2NO[C@@H]21 | 100.0 ± 0.7 | 49.4 ± 0.7 |

* * *

From CC1=C(O)C(=O)C(C)O1

| product | barrier (kcal/mol) | reaction energy (kcal/mol) |
|---|---|---|
| CC(=O)/C(O)=C1/OC1C | 53.1 ± 0.4 | 35.0 ± 0.4 |
| C=CC(=O)/C(O)=C(/C)O | 67.6 ± 0.4 | 12.5 ± 0.4 |
| C[C@@H]1O[C@@H](C)C(=O)C1=O | 76.3 ± 0.5 | 11.6 ± 0.4 |
| Cc1oc(C)c(O)c1O | 77.9 ± 0.4 | 10.1 ± 0.4 |

* * *

From CC(=C=C=O)CCC#CN

| product | barrier (kcal/mol) | reaction energy (kcal/mol) |
|---|---|---|
| C=C(C#C[O-])CCC=C=[NH2+] | 50.8 ± 2.1 | 46.7 ± 2.1 |
| CC(=C=C=O)CCC=C=N | 75.4 ± 0.7 | -10.1 ± 0.7 |